Computed reactions and their energies (gas phase, electronic energies; reactants and products apart; closed-shell steps only; from a machine-learned potential)

reaction, reaction energy (kcal/mol)
C=C(N(N)S)C1(C)C=CO1>>C=C(/C(C)=C\C=O)N(N)S  -26.0 ± 0.7
C=C(N(N)S)C1(C)C=CO1>>C=C(/C(C)=C/C=O)N(N)S  -25.6 ± 0.7
C=C(N(N)S)C1(C)C=CO1>>C=C(N([NH3+])[S-])C1(C)C=CO1  +19.8 ± 0.7
C=C(N(N)S)C1(C)C=CO1>>C[C@@]1([C@@]2(C)C=CO2)SN1N  -6.1 ± 0.7
C=C(N(N)S)C1(C)C=CO1>>C#C.C=C(C(C)=O)N(N)S  +14.4 ± 0.7
[O-]/[O+]=C/CCl>>ClCC1OO1  -27.9 ± 0.4
CCC/C(=C/CO)CC>>C=C.C=C(CC)CCO  +25.2 ± 0.4
CCC/C(=C/CO)CC>>C=C/C(=C\C)CCC.O  +7.5 ± 0.4
CCC/C(=C/CO)CC>>C=C=C(CC)CCC.O  +20.7 ± 0.4
C=C[C@]1(C(=C)O)C[C@@H]1C>>C[C@H]1C[C@]12C(=O)C[C@H]2C  -12.0 ± 0.4
C=C[C@]1(C(=C)O)C[C@@H]1C>>C=CC1=C(O)CCC1C  -27.4 ± 0.4
C=C[C@]1(C(=C)O)C[C@@H]1C>>C=C/C(C(=C)C)=C(/C)O  -11.3 ± 0.4
C=C[C@]1(C(=C)O)C[C@@H]1C>>C#C.C/C(O)=C1/CC1C  +47.6 ± 0.4
CCP.NC1=NCC1=O>>CCPC1(O)CN=C1N  -11.9 ± 0.6
CCP.NC1=NCC1=O>>C=NC(N)(C=O)PCC  -14.9 ± 0.6
CCP.NC1=NCC1=O>>CCPOC1CN=C1N  -18.1 ± 0.6
CCP.NC1=NCC1=O>>N/C=N/CC(=O)CCP  -26.9 ± 0.6
C1=NCNNC1.C=CC(=O)CO>>C[C@H](C(=O)CO)[C@@H]1CNNC=N1  -37.2 ± 0.8
C1=NCNNC1.C=CC(=O)CO>>C=C.O=C(CO)N1CC=NCN1  -12.6 ± 0.8
C=C(Br)SC.C=CNC(=C)C>>C=C/N=C(\C)CC(C)(Br)SC  -28.2 ± 0.8
C=C(Br)SC.C=CNC(=C)C>>C=C/N=C(/C)CCC(Br)SC  -27.2 ± 0.8
C=C(Br)SC.C=CNC(=C)C>>C=C/N=C(/C)CC(C)(Br)SC  -27.3 ± 0.8
CN1CCC(=O)C1=S>>CSC1=NCCC1=O  +3.5 ± 0.6
CN1CCC(=O)C1=S>>CN1CC=C(O)C1=S  -2.3 ± 0.6
CN1CCC(=O)C1=S>>C[NH+]1CC=C([O-])C1=S  +50.2 ± 0.6
CN1CCC(=O)C1=S>>CN(C=S)CC=C=O  +23.1 ± 0.6
CN1CCC(=O)C1=S>>C/N=C/CC(=O)C=S  +30.2 ± 0.6
CN1CCC(=O)C1=S>>C[N+]1=CCC(O)=C1[S-]  +27.2 ± 0.6
CN1CCC(=O)C1=S>>C=NCCC(O)=C=S  +49.4 ± 0.6
CP(C)C1C=CCC1>>C1=CCCC1.C=PC  +31.2 ± 0.6
CP(C)C1C=CCC1>>C1=CCC=C1.CPC  +24.0 ± 0.6
CP(C)C1C=CCC1>>CP1C[C@H]2CC[C@@H]1C2  -12.3 ± 0.6
[O-]/[O+]=C\c1ccco1>>C1=CC2OOC=C2O1  +5.3 ± 0.3
[O-]/[O+]=C\c1ccco1>>O=C/C=C\C1=COO1  +5.5 ± 0.4
[O-]/[O+]=C\c1ccco1>>O=C/C=C\C(=O)C=O  -70.2 ± 0.4
[O-]/[O+]=C\c1ccco1>>O=Cc1ccc[o+]1[O-]  +32.6 ± 0.4
[O-]/[O+]=C\c1ccco1>>OO/C=C1\C=C=CO1  +50.9 ± 0.4
[O-]/[O+]=C/Cc1ccccc1>>C1=C[C@H]2OO[C@@H]3C[C@]23C=C1  +4.3 ± 0.4
[O-]/[O+]=C/Cc1ccccc1>>OOC1CC2=CC=CC=C21  -14.1 ± 0.4
[O-]/[O+]=C/Cc1ccccc1>>[O-][OH+]/C=C\c1ccccc1  +19.3 ± 0.4
CC[C@H]1CN([C@H](C)O)S1>>CC=O.CCC1CNS1  +18.2 ± 0.6
CC[C@H]1CN([C@H](C)O)S1>>CCC(S)CNC(C)=O  -37.8 ± 0.6
CC[C@H]1CN([C@H](C)O)S1>>C.CCC1CN(C=O)S1  +2.4 ± 0.6